Easiest reactions found, calculated (gas phase, electronic energies; reactants and products apart; from a machine-learned potential)

O=C=C1O[C@H](O)OC[C@H]1Cl
1. O=C(Cl)C1=CCOC(O)O1; barrier 31.5 ± 0.7 kcal/mol   ΔE = -22.6 ± 0.7 kcal/mol  ([1,3] shift of a group)
2. O=COCC(Cl)C(=O)C=O; barrier 39.6 ± 0.7 kcal/mol   ΔE = -21.3 ± 0.7 kcal/mol
3. O=C=C(O)C(Cl)COC=O; barrier 41.4 ± 0.7 kcal/mol   ΔE = -5.8 ± 0.7 kcal/mol
4. O=C=C(OC=O)C(Cl)CO; barrier 42.8 ± 0.7 kcal/mol   ΔE = -4.0 ± 0.7 kcal/mol
5. Cl.O=C=C1C=COC(O)O1; barrier 46.0 ± 0.7 kcal/mol   ΔE = 11.5 ± 0.7 kcal/mol  (loss of hydrogen chloride)

BC/C(CO)=N\C
1. [BH3-]CC(CO)=[N+]=C; barrier 45.1 ± 0.5 kcal/mol   ΔE = 23.3 ± 0.5 kcal/mol  ([1,5] hydrogen shift)
2. BC/N=C(\C)CO; barrier 47.4 ± 0.5 kcal/mol   ΔE = 0.0 ± 0.5 kcal/mol

CN(N)C(N)(O)F
1. CN(N)C(=N)O.F; barrier 20.4 ± 0.5 kcal/mol   ΔE = 11.4 ± 0.5 kcal/mol  (loss of hydrogen fluoride)
2. CN(N)C(=O)F.N; barrier 39.0 ± 0.5 kcal/mol   ΔE = 1.2 ± 0.5 kcal/mol  (loss of ammonia)
3. C=NC(N)(O)F.N; barrier 74.5 ± 0.5 kcal/mol   ΔE = -2.7 ± 0.5 kcal/mol  (loss of ammonia)

CSN=C=S.FC1C=C1
1. C[S+]1N=C([S-])C2C(F)C21; barrier 18.8 ± 0.6 kcal/mol   ΔE = -23.9 ± 0.7 kcal/mol  ([3+2] cycloaddition)
2. CS/N=C/SC1C=C1F; barrier 45.6 ± 0.7 kcal/mol   ΔE = 3.7 ± 0.6 kcal/mol  (addition)
3. CS[C@H]1[C@H](F)[C@H]1SC#N; barrier 49.1 ± 2.1 kcal/mol   ΔE = -43.5 ± 0.6 kcal/mol